Calculated reactions (gas phase, no zero-point energy; products apart; machine-learned potential)

reactant: CC[C:1]1([Cl:2])SSCC[CH2:3]1
product: CC[C:1]1=[CH:3]CCSS1.[ClH:2]
bonds: broken C1-Cl2, C3-H4; formed Cl2-H4
reaction energy: +19.7 ± 0.6 kcal/mol
barrier: 43.6 ± 0.6 kcal/mol

reactant: C[CH2:1][C:2]1([Cl:3])CCCSS1
product: C/[CH:1]=[C:2]1\CCCSS1.[ClH:3]
bonds: broken C1-H4, C2-Cl3; formed Cl3-H4
reaction energy: +18.2 ± 0.6 kcal/mol
barrier: 44.0 ± 0.7 kcal/mol

reactant: C[CH2:1][C:2]1([Cl:3])CCCSS1
product: C/[CH:1]=[C:2]1/CCCSS1.[ClH:3]
bonds: broken C1-H4, C2-Cl3; formed Cl3-H4
reaction energy: +17.4 ± 0.6 kcal/mol
barrier: 44.8 ± 0.6 kcal/mol

reactant: CC[C:1]1(Cl)CCC[S:2][S:3]1
product: CC[C:1]1(Cl)CCC[S:2]1=[S:3]
bonds: broken C1-S3; formed C1-S2
reaction energy: +12.8 ± 0.6 kcal/mol
barrier: 56.7 ± 2.1 kcal/mol

reactant: CC[C:1]1(Cl)[CH2:2]CCS[S:3]1
product: CC/[C:1](Cl)=[CH:2]\CCS[SH:3]
bonds: broken C1-S3, C2-H4; formed S3-H4
reaction energy: +18.6 ± 0.6 kcal/mol
barrier: 68.6 ± 2.1 kcal/mol

reactant: CCC1(Cl)CC[CH2:1][S:2][S:3]1
product: CCC(Cl)(CC[CH:1]=[S:2])[SH:3]
bonds: broken C1-H4, S2-S3; formed S3-H4
reaction energy: +25.0 ± 0.6 kcal/mol
barrier: 69.8 ± 2.1 kcal/mol

reactant: C/[N+](=C/[CH2:2]c1ccccc1)[O-:1]
product: CN(/C=[CH:2]\c1ccccc1)[OH:1]
bonds: broken C2-H3; formed O1-H3
reaction energy: +5.8 ± 0.8 kcal/mol
barrier: 36.3 ± 0.8 kcal/mol

reactant: C/[N+](=[CH:1]/C[c:3]1cccc[cH:4]1)[O-:2]
product: CN1[C@@H:1]2C[C@@:3]23C=CC=C[C@H:4]3[O:2]1
bonds: formed C1-C3, O2-C4
reaction energy: +35.2 ± 0.8 kcal/mol
barrier: 44.6 ± 0.8 kcal/mol

reactant: C(/Cc1ccccc1)=[N+](\[CH3:1])[O-:2]
product: C(/Cc1ccccc1)=[N+](\[CH2-:1])[OH:2]
bonds: broken C1-H3; formed O2-H3
reaction energy: +37.9 ± 0.8 kcal/mol
barrier: 55.0 ± 0.8 kcal/mol

reactant: C/[N+](=C/[CH2:2][c:3]1ccccc1)[O-:1]
product: CN(C=[CH2:2])[O:1][c:3]1ccccc1
bonds: broken C2-C3; formed O1-C3
reaction energy: +12.1 ± 0.8 kcal/mol
barrier: 61.2 ± 0.8 kcal/mol

reactant: C(/Cc1ccccc1)=[N+:1](\[CH3:2])[O-:3]
product: C(/Cc1ccccc1)=[N:1]/[O:3][CH3:2]
bonds: broken N1-C2; formed C2-O3
reaction energy: 0.0 ± 0.8 kcal/mol
barrier: 74.8 ± 0.8 kcal/mol

reactant: C/[N+](=[CH:1]/[CH2:3]c1ccccc1)[O-:2]
product: CN([CH:1])[O:2][CH2:3]c1ccccc1
bonds: broken C1-C3; formed O2-C3
reaction energy: +43.4 ± 0.8 kcal/mol
barrier: 86.8 ± 0.8 kcal/mol